[R]C=CC=O with hydrogen fluoride (addition): calculated barriers against R (gas phase, electronic energies; relative to separate molecules; lowest routes found; ±0.6 kcal/mol)

R = methylthio: CS/C=C/C=O.F → CSC(F)/C=C\O

barrier relative to R = H, reaction energy (kcal/mol)
acetoxy: -7.1, -9.2
methylthio: -5.5, -0.4
dimethylphosphino: -5.4, -1.9
fluoro: -5.2, -11.2
cyclopropyl: -5.1, -4.0
2-hydroxyethyl: -2.9, -3.3
difluoromethyl: -0.8, -4.2
H: 0.0, -3.1
cyano: +3.0, +1.2
(R = H: 24.9 kcal/mol)